Computed barriers and reaction energies (gas phase, no zero-point energy; products apart; ±0.6 kcal/mol)

C=C(C#N)[C:1](N)([OH:2])[NH:3]C → C=C(C#N)[C:1](N)=[O:2].C[NH2:3] (loss of methylamine): broken C1–N3, O2–H4; formed N3–H4; activation energy 37.9 kcal/mol, ΔE = -2.8 kcal/mol

C=C(C#N)[C:1](NC)([NH2:2])[OH:3] → C=C(C#N)[C:1](NC)=[NH:2].[OH2:3] (loss of water): broken C1–O3, N2–H4; formed O3–H4; activation energy 42.0 kcal/mol, ΔE = 4.5 kcal/mol

C=C(C#N)[C:1](N)([OH:2])[NH:3]C → C=C(C#N)/[C:1](N)=[N:3]/C.[OH2:2] (loss of water): broken C1–O2, N3–H4; formed O2–H4; activation energy 43.0 kcal/mol, ΔE = 3.9 kcal/mol